Lowest calculated barriers found (gas phase, electronic energies; relative to separate molecules; machine-learned potential)

C1=CCC=C1.O=C=CCF
→ O=C1[C@@H](CF)[C@H]2C=CC[C@@H]12: barrier 13.8 ± 0.7 kcal/mol, reaction energy -25.0 ± 0.7 kcal/mol  ([2+2] cycloaddition)
→ O/C(=C/CF)C1C=CC=C1: barrier 32.1 ± 0.7 kcal/mol, reaction energy -16.8 ± 0.7 kcal/mol  (addition)
→ FC/C=C/OC1C=CC=C1: barrier 46.8 ± 0.7 kcal/mol, reaction energy -2.2 ± 0.7 kcal/mol  (addition)
→ O=CC(CF)C1C=CC=C1: barrier 47.4 ± 0.7 kcal/mol, reaction energy -22.3 ± 0.7 kcal/mol  (addition)
→ O=C=C(CF)C1C=CCC1: barrier 60.1 ± 2.1 kcal/mol, reaction energy -19.7 ± 0.7 kcal/mol  (addition)